Computed reactant, transition state and product (electronic energies, gas phase; ±0.6 kcal/mol)

CS[SiH2]OC(C)SC → CSC(C)[S+](C)[SiH2][O-] ([1,3] shift of a group)

Reactant (Å):
C -2.258 0.140 -2.104
S -0.830 -0.796 -2.743
Si 0.728 0.394 -1.971
O 0.763 0.455 -0.332
C 0.760 -0.703 0.485
C 1.947 -0.636 1.421
S -0.830 -0.881 1.336
C -0.826 0.627 2.324
H -2.275 0.093 -1.018
H -3.148 -0.338 -2.503
H -2.220 1.171 -2.443
H 1.955 -0.226 -2.505
H 0.587 1.800 -2.373
H 0.809 -1.609 -0.125
H 1.902 0.267 2.025
H 2.866 -0.607 0.838
H 1.963 -1.504 2.075
H -1.832 0.739 2.717
H -0.591 1.481 1.693
H -0.126 0.564 3.153

Transition state (Å), 54.3 kcal/mol above it:
C -2.035 0.164 -2.011
S -0.416 -0.554 -2.414
Si 0.791 1.075 -1.595
O 0.477 1.300 -0.079
C 0.319 -1.296 0.614
C 1.708 -0.978 0.997
S -1.077 -0.857 1.341
C -0.633 0.491 2.426
H -2.182 0.201 -0.931
H -2.808 -0.451 -2.464
H -2.101 1.176 -2.404
H 2.152 0.552 -1.925
H 0.511 2.218 -2.500
H 0.158 -2.055 -0.145
H 1.780 -0.103 1.629
H 2.299 -0.814 0.099
H 2.108 -1.864 1.503
H -1.568 0.875 2.824
H -0.140 1.206 1.752
H 0.006 0.144 3.231

Product (Å), at 29.4 kcal/mol:
C -1.759 0.510 -1.524
S -0.093 -0.160 -1.604
Si 1.043 1.784 -0.960
O 0.542 2.200 0.430
C -0.010 -1.367 -0.180
C 1.411 -1.354 0.354
S -1.291 -1.246 1.063
C -0.668 0.007 2.201
H -1.889 1.049 -0.591
H -2.476 -0.300 -1.613
H -1.842 1.185 -2.373
H 2.413 1.265 -1.181
H 0.613 2.497 -2.190
H -0.219 -2.316 -0.671
H 1.625 -0.412 0.858
H 2.130 -1.485 -0.455
H 1.527 -2.171 1.063
H -1.511 0.243 2.847
H -0.341 0.900 1.665
H 0.139 -0.396 2.809

Changing bonds at start, saddle and product (Å; atoms numbered as listed): O4–C5 1.42, 2.69, 3.66; S2–C5 3.60, 3.20, 1.87


C/C=C(/SC=N)C(O)F → C/C=C(\C=O)SC=N.F (loss of hydrogen fluoride)

Reactant (Å):
C -2.520 -0.576 0.426
C -1.094 -0.559 0.876
C 0.008 -0.438 0.126
S 1.598 -0.568 0.896
C 2.112 1.125 0.950
N 3.224 1.533 1.397
C -0.002 -0.300 -1.366
O 0.734 0.813 -1.719
F 0.572 -1.427 -1.934
H -3.071 0.224 0.920
H -2.643 -0.463 -0.646
H -2.986 -1.515 0.726
H -0.940 -0.669 1.943
H 1.381 1.832 0.570
H 3.816 0.763 1.708
H -1.014 -0.257 -1.766
H 0.698 0.914 -2.673

Transition state (Å), 42.2 kcal/mol above it:
C -2.457 -0.906 0.385
C -1.074 -0.694 0.897
C -0.002 -0.235 0.221
S 1.594 -0.310 0.970
C 2.098 1.388 0.929
N 3.204 1.823 1.363
C -0.108 0.224 -1.161
O 0.877 0.813 -1.746
F 0.211 -1.168 -2.387
H -3.161 -0.312 0.968
H -2.583 -0.673 -0.667
H -2.730 -1.952 0.533
H -0.908 -0.978 1.929
H 1.372 2.072 0.503
H 3.797 1.078 1.728
H -1.110 0.339 -1.564
H 0.851 -0.075 -2.469

Product (Å), at -1.5 kcal/mol:
C -2.501 -0.851 0.638
C -1.134 -0.603 1.182
C -0.001 -0.331 0.504
S 1.536 -0.287 1.372
C 2.178 1.296 0.899
N 3.323 1.734 1.210
C 0.023 -0.180 -0.957
O 1.036 0.049 -1.592
F 0.064 0.186 -4.017
H -3.209 -0.168 1.108
H -2.584 -0.746 -0.437
H -2.814 -1.861 0.909
H -1.044 -0.679 2.260
H 1.498 1.913 0.319
H 3.865 1.057 1.745
H -0.938 -0.264 -1.481
H 0.574 0.167 -3.232

Changing bonds at start, saddle and product (Å; atoms numbered as listed): C7–F9 1.39, 1.88, 3.08; O8–H17 0.96, 1.14, 1.71; F9–H17 2.46, 1.27, 0.94